Computed barriers for different R in [R]C(C=C)OC(C)=N (electronic energies, gas phase; closed-shell steps only; lowest routes found; from a machine-learned potential, ±0.6 kcal/mol)

R = silyl: C=CC([SiH3])OC(C)=N → C=C1N[C@H](C)[C@H]([SiH3])O1

R,barrier / kcal/mol,reaction energy / kcal/mol
trifluoromethyl,59.1,-1.7
chloro,59.0,-4.0
fluoro,59.1,-5.2
fluoromethyl,58.3,-3.2
mercapto,59.9,-1.9
methylthio,59.6,-3.8
ethyl,63.1,-3.8
phenoxy,58.4,-4.7
formyl,60.6,-1.9
silyl,57.9,-1.9
difluoromethyl,58.7,-2.8
methyl,57.8,-3.8